Computed reactions, easiest found (gas phase, electronic energies; closed-shell steps only; from a machine-learned potential)

Start: CCCC[C@@]1(C)C[C@@H]1C
- CCCCC(C)=C(C)C: activation energy 70.3 ± 0.4 kcal/mol, ΔE -7.1 ± 0.4 kcal/mol
- C=C(C)C(C)CCCC: activation energy 70.9 ± 2.0 kcal/mol, ΔE -6.3 ± 0.4 kcal/mol
- CCC/C=C(\C)C(C)C: activation energy 76.7 ± 2.0 kcal/mol, ΔE -6.9 ± 0.4 kcal/mol
- C=CCC(C)CCCC: activation energy 76.9 ± 2.0 kcal/mol, ΔE -3.6 ± 0.4 kcal/mol
- C=C(CCCC)C(C)C: activation energy 96.9 ± 0.4 kcal/mol, ΔE -5.0 ± 0.4 kcal/mol